Computed reactant, transition state and product (gas phase, electronic energies; ±1.3 kcal/mol)

ClC#CC1=NOO1 → O=NC(=O)C#CCl (ring opening)

Start (Å)
Cl -0.011 3.578 -0.511
C -0.016 1.966 -0.307
C -0.030 0.768 -0.164
C -0.037 -0.622 0.015
N -0.199 -1.640 -0.766
O -0.021 -2.481 0.370
O 0.155 -1.268 1.201

Saddle point (Å), 16.0 kcal/mol above the start
Cl -0.132 3.470 -0.641
C -0.049 1.879 -0.326
C 0.005 0.694 -0.102
C 0.086 -0.678 0.199
N -0.103 -1.723 -0.564
O -0.107 -2.622 0.410
O 0.437 -1.127 1.405

Product (Å), -44.2 kcal/mol from the start
Cl -0.272 3.304 -1.025
C -0.070 1.817 -0.402
C 0.090 0.725 0.086
C 0.229 -0.614 0.582
N -0.122 -1.658 -0.515
O -0.310 -2.727 -0.014
O 0.591 -0.954 1.666

Bond lengths, start to saddle to product (Å; atoms in order): O6-O7 1.48, 1.88, 2.60


C=CC1(C)[C@H](C)[C@H]1C → C=CC(C)/C(C)=C\C

Start (Å)
C 1.466 -0.153 2.085
C 0.231 -0.410 1.655
C -0.398 0.093 0.407
C -1.711 0.797 0.667
C 0.475 0.537 -0.739
C 0.151 1.740 -1.585
C -0.299 -0.749 -0.853
C 0.414 -2.074 -0.873
H 2.145 0.472 1.522
H 1.826 -0.563 3.017
H -0.413 -1.032 2.273
H -1.559 1.715 1.235
H -2.226 1.049 -0.258
H -2.372 0.151 1.248
H 1.536 0.391 -0.570
H 0.698 1.699 -2.527
H 0.425 2.667 -1.079
H -0.909 1.791 -1.825
H -1.183 -0.696 -1.477
H 0.718 -2.333 -1.887
H -0.224 -2.876 -0.498
H 1.306 -2.043 -0.250

Saddle point (Å), 35.4 kcal/mol above the start
C 1.412 -1.039 1.548
C 0.206 -0.331 1.647
C -0.356 0.418 0.626
C -1.739 0.984 0.796
C 0.336 0.635 -0.688
C -0.123 1.799 -1.542
C -0.139 -0.731 -1.042
C 0.714 -1.843 -0.906
H 2.243 -0.608 1.001
H 1.708 -1.657 2.387
H -0.447 -0.567 2.479
H -1.713 2.074 0.853
H -2.395 0.725 -0.036
H -2.195 0.608 1.710
H 1.421 0.639 -0.581
H 0.378 1.770 -2.509
H 0.112 2.750 -1.063
H -1.195 1.766 -1.722
H -1.195 -0.855 -1.241
H 1.731 -1.713 -1.270
H 0.293 -2.816 -1.136
H 1.033 -1.835 0.378

Product (Å), -4.8 kcal/mol from the start
C 1.524 -0.877 1.776
C 0.187 -0.192 1.803
C -0.422 0.369 0.750
C -1.789 0.975 0.882
C 0.210 0.347 -0.629
C -0.091 1.606 -1.443
C -0.249 -0.882 -1.363
C 0.568 -1.822 -1.836
H 2.308 -0.230 1.379
H 1.823 -1.181 2.776
H -0.338 -0.178 2.752
H -1.779 2.042 0.659
H -2.494 0.513 0.187
H -2.172 0.840 1.892
H 1.293 0.269 -0.512
H 0.451 1.575 -2.387
H 0.209 2.502 -0.900
H -1.154 1.687 -1.671
H -1.322 -0.989 -1.501
H 1.641 -1.738 -1.717
H 0.192 -2.691 -2.356
H 1.496 -1.771 1.150

Bond lengths, start to saddle to product (Å; atoms in order): C3-C7 1.52, 2.04, 2.46; C8-H22 1.09, 1.32, 3.13; C1-H22 3.01, 1.46, 1.09


C=C(O)C(C)(P)CC → CC[C@]1(C)P[C@]1(C)O

Start (Å)
C -2.033 -0.746 0.578
C -0.702 -0.821 0.579
O -0.133 -2.060 0.718
C 0.249 0.330 0.380
C -0.496 1.649 0.165
P 1.334 0.621 1.885
C 1.203 0.054 -0.803
C 0.490 -0.251 -2.113
H -2.543 0.187 0.413
H -2.619 -1.638 0.739
H 0.782 -1.957 0.992
H 0.220 2.455 0.002
H -1.107 1.905 1.030
H -1.151 1.589 -0.703
H 0.333 0.438 2.866
H 1.851 -0.689 2.040
H 1.860 -0.784 -0.557
H 1.851 0.925 -0.919
H -0.141 0.578 -2.432
H 1.218 -0.435 -2.902
H -0.139 -1.135 -2.016

Saddle point (Å), 53.7 kcal/mol above the start
C -1.713 -0.631 1.502
C -0.689 -0.804 0.550
O -0.321 -2.040 0.261
C 0.194 0.336 0.266
C -0.566 1.618 -0.088
P 0.971 0.669 2.043
C 1.312 0.046 -0.740
C 0.838 -0.159 -2.179
H -2.362 0.224 1.366
H -2.196 -1.530 1.860
H 0.536 -2.021 -0.184
H 0.154 2.413 -0.276
H -1.202 1.941 0.731
H -1.182 1.490 -0.980
H -0.840 -0.098 2.300
H 1.326 -0.693 2.260
H 1.909 -0.809 -0.403
H 2.006 0.884 -0.694
H 0.367 0.744 -2.564
H 1.677 -0.399 -2.829
H 0.109 -0.967 -2.258

Product (Å), -0.2 kcal/mol from the start
C -1.765 -0.588 1.379
C -0.326 -0.717 0.963
O -0.137 -2.017 0.473
C 0.385 0.420 0.302
C -0.355 1.737 0.160
P 0.996 0.081 2.057
C 1.296 0.112 -0.870
C 0.526 -0.085 -2.172
H -2.409 -0.697 0.506
H -2.004 -1.380 2.086
H 0.802 -2.172 0.351
H 0.346 2.521 -0.121
H -0.832 2.042 1.088
H -1.128 1.674 -0.608
H -1.968 0.368 1.850
H 1.997 -0.836 1.654
H 1.898 -0.775 -0.669
H 2.009 0.934 -0.975
H -0.009 0.820 -2.458
H 1.203 -0.340 -2.986
H -0.200 -0.891 -2.065

Bond lengths, start to saddle to product (Å; atoms in order): P6-H15 1.41, 1.98, 2.98; C1-H15 3.50, 1.30, 1.09; C2-P6 2.82, 2.67, 1.89